[1,3] shift of a group: 6 computed examples (gas phase, no zero-point energy; closed-shell steps only; from a machine-learned potential)

barrier in kcal/mol
- O=C=NC1CCC1=O → O=C1CCC=NC1=O: 67 ± 2
- C=CO/C(=C/N)OC → C=COC(=O)C(C)N: 41 ± 2
- O=C(Cl)C#COC1CC1 → O=C=C(C(=O)Cl)C1CC1: 60 ± 1
- S=C1CP1 → C=C1PS1: 24 ± 2
- C=C(CC)N(N)CN → CC/C(CN)=N/CN: 71 ± 2
- C/[O+]=C(/CC(=O)O)O[B-](F)(F)F → C=C(O)/[O+]=C(/OC)O[B-](F)(F)F: 64 ± 1